Calculated reactions (electronic energies, gas phase; relative to separate molecules)

COC(N=[O:3])=[CH2:2].F[C@H]1C[C@@H:1](Cl)O1 → CO/C(=N/[OH:3])[CH2:2][C@@:1]1(Cl)C[C@H](F)O1 (addition): broken C1–H4; formed C1–C2, H4–O3; Ea = 38.5 ± 2.2 kcal/mol   energy change -47.0 ± 0.8 kcal/mol

COC(N=[O:3])=[CH2:2].F[C@@H]1O[C@H](Cl)[CH2:1]1 → CO/C(=N/[OH:3])[CH2:2][C@@H:1]1[C@@H](Cl)O[C@H]1F (addition): broken C1–H4; formed C1–C2, H4–O3; Ea = 40.5 ± 0.9 kcal/mol   energy change -44.6 ± 0.8 kcal/mol